Easiest reactions found, calculated (gas phase, electronic energies; reactants and products apart; closed-shell steps only; from a machine-learned potential, ±0.03 eV)

reaction, reaction energy, barrier (eV)
CC(=O)C(C)(C)C.CP(C)C>>CC(=O)CP(C)C.CC(C)C  0.00  3.81